Isomers by computed energy, kcal/mol (electronic energies, gas phase; best shapes found; machine-learned potential)

C#CC1=C2OC(=O)C2CN1 < C#CC(=C=O)NCC=C=O < C#C[C@@H]1N2C[C@@H]3C(=O)O[C@]312
0.0, 4.1 ± 0.7, 27.8 ± 0.7

C[C@@H]1CC=C(C(=N)C=S)[C@H]1Cl < C[C@@H]1CC=C(C(N)=C=S)[C@H]1Cl < C[C@@H]1CC/C(=C(\[NH-])C#[S+])[C@H]1Cl
0.0, 6.5 ± 0.8, 46.6 ± 2.1